Lowest calculated barriers found (electronic energies, gas phase; products apart; closed-shell steps only; ±3 kJ/mol)

# COC[C@@H]1C(=O)N[C@@H]1C#N
1. COC/C=C\C#N.N=C=O; activation energy 231 kJ/mol; energy change 30 kJ/mol  (retro-[2+2] cycloaddition)
2. CO/C=C/C(=O)NC=C=N; activation energy 251 kJ/mol; energy change 86 kJ/mol
3. COC[C@@H]1C(O)=N[C@@H]1C#N; activation energy 271 kJ/mol; energy change 61 kJ/mol  ([1,3] hydrogen shift)
4. COCC(=C=O)C(N)C#N; activation energy 347 kJ/mol; energy change 66 kJ/mol
5. COC[C@@H]1C(=O)N2C(=N)[C@H]12; activation energy 369 kJ/mol; energy change 193 kJ/mol